Calculated relative energies of isomers, kcal/mol (electronic energies, gas phase; best shapes found; from a machine-learned potential, ±0.6 kcal/mol)

| isomer | energy |
|---|---|
| C=C(C(/C=N/N)=C\F)C(P)Cl | 0 |
| C[C@@]1(C2=CN(N)[C@H]2F)P[C@H]1Cl | 14 |
| C=C(C1=CN(N)[C@H]1F)[C@@H](P)Cl | 15 |

---

| isomer | energy |
|---|---|
| CC(=O)c1cc[nH]c1N | 0 |
| CC(=O)C1=C(N)N=CC1 | 9 |
| CC(=O)C1=CCN=C1N | 10 |
| CC(=O)C1=CCNC1=N | 16 |

---

| isomer | energy |
|---|---|
| CC(=[N+]=[N-])[N+](=O)[O-] | 0 |
| CC1=[N+]=NON1[O-] | 3 |
| CC(=[N+]=[N-])ON=O | 8 |
| C=C(N=N)[N+](=O)[O-] | 15 |

---

| isomer | energy |
|---|---|
| CC(C)C(C)C(=O)Br | 0 |
| CC(=O)C(Br)C(C)C | 5 |
| C[C@@H](C=O)[C@H](C)CBr | 13 |
| C/C(=C(/O)Br)C(C)C | 19 |
| C/C(=C(\O)Br)C(C)C | 22 |